Lowest calculated barriers found (gas phase, electronic energies; products apart; ±0.7 kcal/mol)

Reactions of CCC[C@]1(F)OC[C@@H](C)O1
→ CC/C=C1/OCC(C)O1.F: activation energy 44.3 kcal/mol, energy change +25.5 kcal/mol  (loss of hydrogen fluoride)
→ C=CCOC(O)(F)CCC: activation energy 71.4 kcal/mol, energy change +16.4 kcal/mol
→ CC/C=C(\F)OCC(C)O: activation energy 76.8 kcal/mol, energy change +25.3 kcal/mol
→ CCC=O.CCCC(=O)F: activation energy 80.4 kcal/mol, energy change +7.7 kcal/mol
→ CC(C)=O.CCCC(=O)F: activation energy 82.4 kcal/mol, energy change +1.0 kcal/mol  (loss of acetone)
→ C=CC.CCCOC(=O)F: activation energy 96.8 kcal/mol, energy change +16.5 kcal/mol  (loss of propene)
→ CCCC(F)OCC(C)=O: activation energy 97.9 kcal/mol, energy change +11.6 kcal/mol
Reactions of CNC(S)CO
→ C[NH2+]C([S-])CO: activation energy 24.8 kcal/mol, energy change +11.2 kcal/mol  ([1,3] hydrogen shift)
→ C/N=C/CO.S: activation energy 39.5 kcal/mol, energy change +12.3 kcal/mol  (loss of hydrogen sulfide)
→ CNC(O)CS: activation energy 61.3 kcal/mol, energy change -6.2 kcal/mol
→ C[NH2+]C(S)[CH-]O: activation energy 69.0 kcal/mol, energy change +63.1 kcal/mol  ([1,3] hydrogen shift)
→ C=C(S)NC.O: activation energy 76.2 kcal/mol, energy change +6.1 kcal/mol  (loss of water)
→ CNC(S)C=O.[H][H]: activation energy 90.5 kcal/mol, energy change +25.5 kcal/mol  (loss of hydrogen)